Computed reactions, easiest found (gas phase, electronic energies; products apart; closed-shell steps only; ±2 kJ/mol)

reaction, barrier, reaction energy (kJ/mol)
C/C=N\[C@@H](C)[C@@H](C)Cl >> C/C=N/CC.C=CCl  259  115
C/C=N\[C@@H](C)[C@@H](C)Cl >> C=C/N=C\C.CCCl  349  109
C/C=N\[C@@H](C)[C@@H](C)Cl >> C.C=C/N=C\C(C)Cl  356  101